Calculated reactions and barriers (gas phase, no zero-point energy; reactants and products apart; closed-shell steps only; ±4 kJ/mol)

CC(C)C[S:1](=O)(=O)[Cl:2].O[CH3:3].[OH2:4] → CC(C)C[S:1](=O)(=O)[CH2:3]O.[ClH:2].[OH2:4] (exchange): broken S1–Cl2, C3–H5, O4–H6; formed S1–C3, Cl2–H6, H5–O4; ΔE = -24 kJ/mol, activation energy 339 kJ/mol